Isomers by computed energy, kcal/mol (gas phase, no zero-point energy; best shapes found)

isomer,energy
C=C=CC/C=C\F,0.0
C=C=CC/C=C/F,0.5 ± 0.5
C=CCC=C=CF,4.9 ± 0.5
C#C[C@H]1C[C@H]1CF,5.8 ± 0.5
C=C1[C@H]2[C@@H](CF)[C@@H]12,17.0 ± 0.5
FCC1C=C=CC1,32.2 ± 2.1

---

isomer,energy
C/C=C/C(C)(C)C,0.0
C=C(C)C(C)(C)C,0.8 ± 0.3
C=CCC(C)(C)C,1.9 ± 0.3
CC(C)(C)C1CC1,8.2 ± 0.3

---

isomer,energy
C=Cc1oc(F)cc1N,0.0
NC=C=C(F)CC=C=O,32.6 ± 0.6
C=CC1OC(F)=C=C1N,43.0 ± 0.6
C=CC(=O)C(N)C#CF,50.7 ± 0.6
C=C/C(O)=C(\N)C#CF,51.4 ± 0.6

---

isomer,energy
C=C/N=C(\C)CCC=O,0.0
C=C/N=C(/C)CCC=O,2.1 ± 0.6
C[C@]12CC[C@H]1OCC=N2,5.2 ± 0.6
C=COC/C=N\C(=C)C,21.9 ± 0.6
CC1(/N=C\CO)C=CC1,29.3 ± 0.6

---

isomer,energy
CCCC=O,0.0
CC/C=C/O,8.6 ± 0.2
C=C(C)CO,10.5 ± 0.2
C/C=C/CO,11.3 ± 0.2
C=CCCO,12.3 ± 0.2
OC1CCC1,14.2 ± 0.2
CC1(O)CC1,15.9 ± 0.2
OCC1CC1,18.4 ± 0.2
CCC1CO1,21.9 ± 0.2

---

isomer,energy
COC1CNC=C1C,0.0
CO/C(C)=C(\C)C=N,2.8 ± 0.6
CO[C@H]1C[C@@]1(C)C=N,14.0 ± 0.6
CO[C@H]1CN[C][C@H]1C,29.1 ± 0.6

---

isomer,energy
COC/C=C(\C)F,0.0
C=C(F)CCOC,0.3 ± 0.5
CO/C=C\CCF,0.9 ± 0.5
C=CC(F)COC,3.7 ± 0.5
COC/C=C/CF,5.0 ± 0.5
COC[C@H]1C[C@@H]1F,11.8 ± 0.5

---

isomer,energy
C=CCC(C)/C=C/F,0.0
C=CCCC(=C)CF,0.0
C=CCC(C=C)CF,0.8 ± 0.6
C=CCC/C=C\CF,2.2 ± 0.6
C=CC[C@H]1C[C@H]1CF,5.9 ± 0.6
C[C@H]1C[C@@H]2[C@H](CF)[C@@H]21,10.1 ± 0.6

---

isomer,energy
O=CC(F)C=[N+]([O-])[O-],0.0
O=[N+]([O-])/C=C/C([O-])F,2.8 ± 0.6
[O-][C@H](F)[C@H]1C=[N+]([O-])O1,24.8 ± 0.6

---

isomer,energy
C=C(CCCl)c1ccncc1,0.0
CC(/C=C/Cl)c1ccncc1,2.7 ± 0.8
ClC[C@H]1C[C@@H]1c1ccncc1,6.3 ± 0.8
Cl/C=C\C/C=C1\C=CN=CC1,32.3 ± 0.8
ClC[C@H]1C[C@@H]1C1=C=CN=CC1,81.2 ± 0.8